Loss of hydrogen cyanide: 6 computed examples (electronic energies, gas phase; products apart; closed-shell steps only; from a machine-learned potential, ±3 kJ/mol)

(barrier, reaction energy; kJ/mol)
CC1=C(OC#N)CCN=C1>>C#N.C=C1C=NCCC1=O  240  -3
C=NOC(F)=S>>C#N.O=C(F)S  85  -174
C=C(C)C(F)(C=O)OC=N>>C#N.C=C(C)C(O)(F)C=O  267  28
C=C=C(O)C(C=N)SC=S>>C#N.C=C/C(O)=C/SC=S  168  -26
C=NC1=NC(C)(N=C)S1>>C#N.C=NC1N=C(C)S1  223  29
C=NNC1(C(C)C)CCO1>>C#N.CC(C)C1(N)CCO1  266  -60